Computed reactions and barriers (electronic energies, gas phase; relative to separate molecules; from a machine-learned potential, ±0.6 kcal/mol)

C[P:3](C)(C)=[CH2:2].N=C[NH2:1] → C[P:3](C)(C)([NH:1]C=N)[CH3:2] (addition): broken N1–H4; formed N1–P3, H4–C2; barrier 6.5 kcal/mol, energy change -14.5 kcal/mol